Calculated start, saddle point and product (electronic energies, gas phase; ±0.6 kcal/mol)

C=C(/C(=N\C)N(C)C)C(O)O → C=N/C(=C(\C)C(O)O)N(C)C ([1,5] hydrogen shift)

25
reactant, positions in Å
C -0.99 1.10 1.75
C -0.03 0.65 0.95
C -0.26 -0.45 -0.05
N -0.46 -1.68 0.22
C -0.43 -2.14 1.59
N -0.11 -0.04 -1.39
C -0.93 1.10 -1.79
C -0.17 -1.13 -2.36
C 1.37 1.21 1.01
O 1.79 1.74 -0.22
O 2.19 0.14 1.42
H -0.79 1.88 2.47
H -2.00 0.70 1.71
H -1.45 -2.31 1.93
H 0.07 -3.11 1.61
H 0.07 -1.47 2.28
H -1.98 0.82 -1.88
H -0.58 1.46 -2.76
H -0.83 1.91 -1.07
H -1.17 -1.58 -2.40
H 0.53 -1.90 -2.08
H 0.08 -0.72 -3.33
H 1.41 2.03 1.72
H 1.52 1.10 -0.90
H 3.10 0.45 1.33

25
transition state, 41 kcal/mol above the reactant
C -0.53 0.37 2.23
C -0.03 0.62 0.93
C -0.31 -0.34 -0.08
N -0.56 -1.59 0.24
C -0.97 -1.99 1.47
N -0.01 -0.05 -1.42
C -0.90 0.97 -1.99
C 0.09 -1.21 -2.30
C 1.27 1.40 0.85
O 1.58 1.92 -0.41
O 2.28 0.51 1.29
H -0.00 0.85 3.05
H -1.60 0.36 2.38
H -1.97 -1.72 1.79
H -0.68 -3.00 1.74
H -0.42 -0.95 2.30
H -1.91 0.57 -2.16
H -0.49 1.31 -2.94
H -0.96 1.82 -1.32
H -0.87 -1.73 -2.39
H 0.82 -1.91 -1.90
H 0.41 -0.87 -3.28
H 1.22 2.26 1.52
H 1.38 1.21 -1.04
H 3.12 0.97 1.19

25
product, +7 kcal/mol relative to the reactant
C -0.04 -0.08 2.50
C 0.17 0.32 1.07
C -0.37 -0.31 0.02
N -1.26 -1.41 0.11
C -2.35 -1.24 0.75
N 0.05 -0.02 -1.32
C -1.07 0.04 -2.26
C 1.07 -0.96 -1.78
C 1.20 1.42 0.90
O 1.04 2.22 -0.23
O 2.47 0.78 0.92
H 0.93 -0.15 3.00
H -0.62 0.68 3.04
H -2.62 -0.28 1.20
H -3.03 -2.07 0.85
H -0.55 -1.03 2.60
H -1.56 -0.93 -2.40
H -0.70 0.39 -3.22
H -1.81 0.76 -1.90
H 0.68 -1.98 -1.84
H 1.91 -0.93 -1.09
H 1.41 -0.65 -2.77
H 1.12 2.10 1.75
H 0.76 1.60 -0.93
H 3.12 1.48 0.81

Bond lengths, start to saddle to product (Å; atoms in order): C5–H16 1.09, 1.45, 2.59; C1–H16 2.82, 1.32, 1.09


CN(Cl)N[SiH2]C(=N)F → CN=N.N=C(F)[SiH2]Cl

15
reactant, positions in Å
C 0.54 1.98 -0.91
N 0.16 0.57 -0.88
Cl -0.49 0.21 -2.55
N -0.82 0.37 0.07
Si -1.06 -1.24 0.67
C 0.61 -1.80 1.35
N 1.77 -1.40 1.12
F 0.47 -2.83 2.22
H 1.26 2.13 -1.70
H 0.98 2.21 0.06
H -0.33 2.63 -1.07
H -1.60 1.02 0.02
H -2.06 -1.12 1.73
H -1.49 -2.21 -0.35
H 1.72 -0.64 0.43

15
transition state, 12 kcal/mol above the reactant
C 0.31 2.35 -0.42
N 0.27 0.99 0.07
Cl 0.37 -0.36 -2.16
N -0.87 0.52 0.27
Si -1.00 -1.30 0.51
C 0.70 -2.03 0.84
N 1.76 -2.04 0.20
F 0.67 -2.68 2.04
H 1.00 2.36 -1.26
H 0.72 2.96 0.39
H -0.67 2.72 -0.72
H -1.67 1.07 -0.04
H -1.78 -1.36 1.76
H -1.79 -1.79 -0.61
H 1.63 -1.52 -0.68

15
product, -20 kcal/mol relative to the reactant
C -0.74 3.37 0.61
N -0.48 1.95 0.82
Cl 0.68 -0.91 -1.94
N -0.82 1.16 -0.07
Si 0.20 -1.53 -0.04
C 0.94 -3.28 0.04
N 1.54 -4.00 -0.79
F 0.73 -3.81 1.28
H 0.21 3.89 0.68
H -1.38 3.72 1.42
H -1.21 3.55 -0.36
H -1.26 1.65 -0.87
H 0.87 -0.73 0.98
H -1.24 -1.67 0.12
H 1.63 -3.49 -1.67

Bond lengths, start to saddle to product (Å; atoms in order): N2–Cl3 1.82, 2.62, 4.14; N4–Si5 1.73, 1.84, 2.88; Cl3–Si5 3.57, 3.15, 2.05


C=C[C@@H](F)[C@H](C)CF → C=C/C=C(/C)CF.F (loss of hydrogen fluoride)

18
reactant, positions in Å
C -0.97 -1.80 1.82
C -0.93 -1.48 0.53
C 0.27 -0.91 -0.13
F 0.65 -1.77 -1.17
C 0.05 0.47 -0.73
C 1.31 0.95 -1.46
C -0.34 1.44 0.36
F -0.52 2.71 -0.18
H -0.11 -1.67 2.45
H -1.87 -2.21 2.28
H -1.80 -1.63 -0.10
H 1.11 -0.88 0.57
H -0.77 0.40 -1.44
H 1.58 0.26 -2.25
H 2.14 1.02 -0.76
H 1.15 1.93 -1.89
H -1.28 1.16 0.84
H 0.44 1.51 1.12

18
transition state, 61 kcal/mol above the reactant
C -0.34 -2.43 1.60
C -0.71 -1.39 0.85
C 0.26 -0.71 0.01
F -0.35 -1.40 -1.76
C 0.17 0.62 -0.48
C 1.46 1.32 -0.85
C -0.93 1.52 0.01
F -1.21 2.46 -0.96
H 0.66 -2.82 1.55
H -1.03 -2.90 2.28
H -1.72 -1.01 0.89
H 1.21 -1.22 -0.11
H -0.23 -0.09 -1.45
H 2.16 0.62 -1.29
H 1.92 1.78 0.02
H 1.26 2.10 -1.58
H -1.85 0.98 0.22
H -0.63 2.07 0.91

18
product, +5 kcal/mol relative to the reactant
C -0.52 -2.65 1.29
C -0.67 -1.35 1.00
C 0.37 -0.59 0.32
F -0.41 -0.96 -2.68
C 0.33 0.71 -0.04
C 1.48 1.37 -0.73
C -0.83 1.61 0.27
F -1.18 2.33 -0.87
H 0.38 -3.18 1.03
H -1.30 -3.21 1.78
H -1.60 -0.86 1.27
H 1.27 -1.14 0.10
H -0.28 -0.66 -1.81
H 2.31 0.69 -0.85
H 1.82 2.24 -0.16
H 1.18 1.74 -1.71
H -1.71 1.07 0.60
H -0.55 2.34 1.03

Bond lengths, start to saddle to product (Å; atoms in order): C3–F4 1.40, 1.99, 3.12; C5–H13 1.09, 1.27, 2.33; F4–H13 2.61, 1.35, 0.92